Calculated reaction path (gas phase, electronic energies; from a machine-learned potential, ±3 kJ/mol)

C=N[C@]1(C)O[C@@H](C)OC1=N → C#N.CC1=C(N)OC(C)O1 (loss of hydrogen cyanide)

20
reactant, positions in Å
C -2.524 0.022 0.858
N -1.753 0.429 -0.066
C -0.334 0.599 0.252
C -0.108 1.897 0.982
O 0.402 0.601 -0.961
C 0.602 -0.746 -1.281
C 1.807 -0.919 -2.150
O 0.803 -1.407 -0.014
C 0.250 -0.621 0.939
N 0.211 -0.853 2.180
H -3.581 -0.069 0.633
H -2.182 -0.245 1.858
H 0.957 2.071 1.109
H -0.581 1.844 1.959
H -0.547 2.709 0.406
H -0.305 -1.169 -1.725
H 2.675 -0.489 -1.658
H 1.978 -1.977 -2.335
H 1.643 -0.414 -3.100
H 0.656 -1.742 2.394

20
transition state, 218 kJ/mol above the reactant
C -2.496 -0.259 0.918
N -1.993 0.398 0.034
C 0.045 0.757 0.282
C -0.064 2.103 0.884
O 0.539 0.688 -0.990
C 0.646 -0.701 -1.287
C 1.872 -0.975 -2.101
O 0.708 -1.371 -0.024
C 0.257 -0.459 0.905
N -0.280 -0.813 2.067
H -3.532 -0.516 1.098
H -1.469 -0.698 1.842
H 0.909 2.593 0.871
H -0.406 2.013 1.911
H -0.773 2.703 0.317
H -0.275 -1.014 -1.786
H 2.754 -0.646 -1.558
H 1.948 -2.041 -2.303
H 1.808 -0.440 -3.047
H -0.127 -1.800 2.247

20
product, 60 kJ/mol relative to the reactant
C -3.224 0.033 0.735
N -4.033 0.180 -0.077
C 0.255 0.766 0.320
C -0.149 2.068 0.886
O 0.971 0.757 -0.870
C 0.838 -0.586 -1.318
C 2.014 -1.015 -2.138
O 0.716 -1.373 -0.133
C 0.118 -0.487 0.754
N -0.446 -0.990 1.930
H -2.454 -0.100 1.471
H -0.750 -1.945 1.795
H 0.719 2.700 1.071
H -0.666 1.910 1.830
H -0.815 2.598 0.205
H -0.111 -0.665 -1.865
H 2.929 -0.919 -1.560
H 1.882 -2.052 -2.441
H 2.079 -0.395 -3.028
H 0.197 -0.963 2.710

Bond lengths, start to saddle to product (Å; atoms in order): C1–H12 1.09, 1.45, 3.34; N2–C3 1.46, 2.08, 4.35; N10–H12 2.49, 1.22, 1.01


CCN[C@@H](O)[Si@H]1CS1 → C1[SiH-][SH+]1.CCNC=O

19
reactant, positions in Å
C 1.586 -1.942 -1.877
C 1.115 -0.569 -1.443
N -0.205 -0.660 -0.831
C -0.707 0.601 -0.307
O -2.117 0.690 -0.364
Si -0.147 0.903 1.476
C -1.198 1.876 2.616
S -1.437 0.025 2.872
H 0.889 -2.376 -2.590
H 1.660 -2.613 -1.020
H 2.571 -1.882 -2.337
H 1.865 -0.119 -0.777
H 1.027 0.088 -2.310
H -0.214 -1.385 -0.122
H -0.335 1.384 -0.970
H -2.475 0.177 0.369
H 1.302 0.814 1.714
H -0.774 2.355 3.488
H -2.092 2.355 2.236

19
transition state, 137 kJ/mol above the reactant
C 1.626 -0.912 -2.097
C 0.536 0.143 -2.161
N -0.674 -0.314 -1.496
C -1.105 0.193 -0.357
O -2.170 -0.316 0.174
Si 0.479 -0.177 1.959
C -0.379 1.159 2.994
S -1.473 -0.326 3.007
H 1.305 -1.830 -2.588
H 1.874 -1.134 -1.061
H 2.520 -0.556 -2.605
H 0.853 1.055 -1.657
H 0.295 0.397 -3.191
H -1.038 -1.225 -1.730
H -0.739 1.168 -0.067
H -2.123 -0.213 1.208
H 1.401 -0.789 2.975
H -0.025 1.387 3.993
H -0.849 2.014 2.520

19
product, 82 kJ/mol relative to the reactant
C 1.425 -1.086 -2.118
C 0.489 0.091 -2.332
N -0.754 -0.060 -1.597
C -1.104 0.705 -0.551
O -2.079 0.509 0.161
Si 0.964 -0.084 2.157
C -0.393 0.936 3.036
S -1.118 -0.754 2.974
H 0.961 -2.013 -2.450
H 1.675 -1.181 -1.063
H 2.343 -0.946 -2.688
H 0.953 1.012 -1.983
H 0.267 0.221 -3.391
H -1.317 -0.882 -1.750
H -0.427 1.555 -0.397
H -1.801 -0.567 1.829
H 1.561 -0.570 3.459
H -0.309 1.239 4.072
H -1.020 1.600 2.452

Changing bonds at start, saddle and product (Å; atoms numbered as listed): C4–Si6 1.89, 2.83, 3.50; O5–H16 0.96, 1.04, 2.00; S8–H16 2.71, 1.92, 1.35